Retro-[4+2] cycloaddition, calculated barrier and reaction energy (gas phase, no zero-point energy; products apart; closed-shell steps only; from a machine-learned potential, ±0.6 kcal/mol)

(barrier, reaction energy; kcal/mol)
CSC1=C=CCNO1>>C#CC(=O)SC.C=N  9.9  -36.2
CC1(P)CC=C(F)OC1>>C=C(C)P.C=CC(=O)F  46.5  13.2
C=C1C=CSC(C)=N1>>C=C=CC=S.CC#N  58.1  41.3
C=CC1CC=C=NN1C>>C=C/C=N/C.C=CC#N  10.8  -43.1
CC1=NN(C)CCC1>>C=C.C=C(C)/N=N/C  64.1  43.3
CC1=NC(=S)CC(C)O1>>C=CC.CC(=O)N=C=S  47.6  18.6